Reactions found by calculation (electronic energies, gas phase; products apart; closed-shell steps only; machine-learned potential)

reactant: CC#C/[C:1](CC)=C(\CO)[OH:2]
product: CC#C[CH:1](CC)C(CO)=[O:2]
bonds: broken O2-H3; formed C1-H3
reaction energy: -26 ± 2 kJ/mol
barrier: 263 ± 2 kJ/mol

reactant: CC#C/C(=C(\CO)[OH:3])[CH2:1][CH3:2]
product: CC#CC(C(CO)=[O:3])=[CH2:1].[CH4:2]
bonds: broken C1-C2, O3-H4; formed C2-H4
reaction energy: 46 ± 2 kJ/mol
barrier: 279 ± 2 kJ/mol

reactant: CC/C(=C(\O)C[OH:3])[C:2]#[C:1]C
product: CCC1=C(O)C[O:3]/[C:2]1=[CH:1]/C
bonds: broken O3-H4; formed C1-H4, C2-O3
reaction energy: -85 ± 2 kJ/mol
barrier: 283 ± 2 kJ/mol

reactant: CC#C/[C:1](CC)=[C:2](/O)C[OH:3]
product: CC#C[C@H:1](CC)[C@:2]1(O)C[O:3]1
bonds: broken O3-H4; formed C1-H4, C2-O3
reaction energy: 57 ± 2 kJ/mol
barrier: 287 ± 2 kJ/mol

reactant: CC#C/[C:1](CC)=[C:2](/O)[CH2:3]O
product: CC#C[C@@:1]1(CC)[C@H:2](O)[C@@H:3]1O
bonds: broken C3-H4; formed C1-C3, C2-H4
reaction energy: 71 ± 2 kJ/mol
barrier: 322 ± 2 kJ/mol

reactant: CC/C(C#[C:1]C)=C(\O)[CH2:2][OH:3]
product: CCC(=C=[C:1](C)[OH:3])C(O)=[CH2:2]
bonds: broken C2-O3; formed C1-O3
reaction energy: 5 ± 2 kJ/mol
barrier: 329 ± 9 kJ/mol


reactant: O=C1CNO[C@H:2](N=[CH2:1])[C@:3]1(O)[CH3:4]
product: O=C(CNO/[CH:2]=N/[CH3:1])[C:3](O)=[CH2:4]
bonds: broken C2-C3, C4-H5; formed C1-H5
reaction energy: 22 ± 3 kJ/mol
barrier: 224 ± 3 kJ/mol

reactant: C[C@]1(O)C(=O)C[NH:4][O:3][C@@H:2]1N=[CH2:1]
product: CC(O)(C(=O)C[N:4]=[O:3])/[CH:2]=N/[CH3:1]
bonds: broken C2-O3, N4-H5; formed C1-H5
reaction energy: 53 ± 3 kJ/mol
barrier: 236 ± 3 kJ/mol

reactant: C[C@]1(O)C(=O)[CH2:4][NH:3]O[C@@H]1[N:2]=[CH2:1]
product: C[C@]1(O)C(=O)[CH:4]=[N:3]O[C@@H]1[NH:2][CH3:1]
bonds: broken N3-H5, C4-H6; formed C1-H5, N2-H6
reaction energy: -36 ± 3 kJ/mol
barrier: 253 ± 9 kJ/mol

reactant: C=N[C@H]1ONC[C:1](=[O:2])[C@:3]1(C)[OH:4]
product: C=NC(ONC[C:1][OH:2])[C:3](C)=[O:4]
bonds: broken C1-C3, O4-H5; formed O2-H5
reaction energy: 258 ± 3 kJ/mol
barrier: 300 ± 3 kJ/mol


reactant: C[C@]1(F)N=C[C@@H:1]2[C@H:2]([Cl:3])[C@:4]12Br
product: C[C@]1(F)N=C[C@H:1]([Cl:3])[CH:2]=[C:4]1Br
bonds: broken C1-C4, C2-Cl3; formed C1-Cl3
reaction energy: -50 ± 3 kJ/mol
barrier: 173 ± 9 kJ/mol

reactant: Cl[C@H]1[C@H]2C=N[C@:2]([CH3:1])([F:3])[C@]21Br
product: Cl[C@H]1[C@H]2C=N[C:2](=[CH2:1])[C@]21Br.[FH:3]
bonds: broken C1-H4, C2-F3; formed F3-H4
reaction energy: 55 ± 3 kJ/mol
barrier: 262 ± 3 kJ/mol


reactant: C[C@]1([SH:3])CC[N:2]=[C:1](C)[C@]1(C)N
product: C[C@]12CC[NH:2][C@:1](C)([C@]1(C)N)[S:3]2
bonds: broken S3-H4; formed C1-S3, N2-H4
reaction energy: -6 ± 3 kJ/mol
barrier: 183 ± 3 kJ/mol

reactant: CC1=N[CH2:1]C[C@](C)(S)[C@:2]1(N)[CH3:3]
product: CC1=[C:2](N)C(C)(S)C[CH:1]=N1.[CH4:3]
bonds: broken C1-H4, C2-C3; formed C3-H4
reaction energy: 49 ± 3 kJ/mol
barrier: 287 ± 3 kJ/mol

reactant: CC1=NCC[C@:1](C)([SH:2])[C@@:3]1(C)N
product: C/C(=N/CC[C:1](C)=[S:2])[CH:3](C)N
bonds: broken C1-C3, S2-H4; formed C3-H4
reaction energy: 72 ± 3 kJ/mol
barrier: 294 ± 4 kJ/mol

reactant: CC1=NC[CH2:1][C@:2](C)([SH:3])[C@@]1(C)N
product: C/C(=N/C[CH3:1])C(C)(N)[C:2](C)=[S:3]
bonds: broken C1-C2, S3-H4; formed C1-H4
reaction energy: 81 ± 3 kJ/mol
barrier: 326 ± 3 kJ/mol

reactant: CC1=NC[CH2:1][C@@:2](S)([CH3:3])[C@@]1(C)N
product: CC1=NC[CH:1]=[C:2](S)C1(C)N.[CH4:3]
bonds: broken C1-H4, C2-C3; formed C3-H4
reaction energy: 64 ± 3 kJ/mol
barrier: 502 ± 3 kJ/mol